Easiest reactions found, calculated (gas phase, no zero-point energy; reactants and products apart; closed-shell steps only)

Reactions of N=CC(=S)CCBr
- NC1S/C1=C/CBr: activation energy 183 ± 2 kJ/mol   ΔE = 36 ± 2 kJ/mol
- Br.C=CC(=S)C=N: activation energy 244 ± 2 kJ/mol   ΔE = 80 ± 2 kJ/mol
- N=C/C(S)=C\CBr: activation energy 255 ± 2 kJ/mol   ΔE = 5 ± 2 kJ/mol
- C=CBr.NC=C=S: activation energy 306 ± 2 kJ/mol   ΔE = 169 ± 2 kJ/mol
- CC(Br)C(=S)C=N: activation energy 316 ± 2 kJ/mol   ΔE = 5 ± 2 kJ/mol

---

Reactions of C=C(CC)N1CC=C(C)C1
- C=CC1(C)CN=C(CC)C1: activation energy 242 ± 3 kJ/mol   ΔE = -39 ± 3 kJ/mol
- C=C(C)C1CN=C(CC)C1: activation energy 249 ± 3 kJ/mol   ΔE = -43 ± 3 kJ/mol
- CC/C(C)=[N+]1/[CH-]C=C(C)C1: activation energy 306 ± 3 kJ/mol   ΔE = 91 ± 3 kJ/mol

---

Reactions of CO/C(C=N)=C(O)/N=C/O
- COC1=CNC(O)N=C1O: activation energy 57 ± 3 kJ/mol   ΔE = -47 ± 3 kJ/mol
- CO/C(C=N)=C(\O)NC=O: activation energy 153 ± 3 kJ/mol   ΔE = -30 ± 3 kJ/mol

---

Reactions of CCN1C(=O)CN2CC21Br
- CCN1C(=O)CN=C1CBr: activation energy 181 ± 9 kJ/mol   ΔE = -116 ± 3 kJ/mol
- C=C.OC1=NC2(Br)CN2C1: activation energy 263 ± 3 kJ/mol   ΔE = 151 ± 3 kJ/mol
- CCN1C(=O)C=NC1(C)Br: activation energy 279 ± 9 kJ/mol   ΔE = -99 ± 3 kJ/mol
- CCN1C(O)=CN2CC21Br: activation energy 329 ± 3 kJ/mol   ΔE = 121 ± 3 kJ/mol
- C=C.O=C1CN2CC2(Br)N1: activation energy 351 ± 3 kJ/mol   ΔE = 110 ± 3 kJ/mol
- CCNC1(Br)CN1C=C=O: activation energy 355 ± 3 kJ/mol   ΔE = 168 ± 3 kJ/mol
- C/C=N\C1(Br)CN1CC=O: activation energy 388 ± 3 kJ/mol   ΔE = 151 ± 3 kJ/mol

---

Reactions of CC(Cl)(C#CN)N=O
- CC(Cl)=C=C(N)N=O: activation energy 104 ± 2 kJ/mol   ΔE = -43 ± 2 kJ/mol
- CC(=C=C(N)Cl)N=O: activation energy 175 ± 9 kJ/mol   ΔE = -27 ± 2 kJ/mol
- CC1(Cl)C(=C=N)N1O: activation energy 185 ± 2 kJ/mol   ΔE = 30 ± 2 kJ/mol
- C=C(C#CN)N=O.Cl: activation energy 201 ± 9 kJ/mol   ΔE = 53 ± 2 kJ/mol
- CC(Cl)(C=C=N)N=O: activation energy 303 ± 2 kJ/mol   ΔE = -59 ± 2 kJ/mol

---

Reactions of CC(F)OC#N.N=C/C(O)=C/S
- C[C@@H](F)OC1=N[C@H](S)C(O)=CN1: activation energy 94 ± 4 kJ/mol   ΔE = -167 ± 4 kJ/mol
- C[C@@H](F)OC(=N)[C@@](O)(C=N)C=S: activation energy 104 ± 4 kJ/mol   ΔE = -93 ± 4 kJ/mol
- C[C@@H](F)OC(=N)[C@H](S)C(=O)C=N: activation energy 109 ± 4 kJ/mol   ΔE = -117 ± 4 kJ/mol

---

Reactions of Cl[C@@H]1C[C@@H]1[SiH]1CC1
- ClC/C=C\[SiH]1CC1: activation energy 229 ± 9 kJ/mol   ΔE = -27 ± 2 kJ/mol
- C=CC(Cl)[SiH]1CC1: activation energy 229 ± 9 kJ/mol   ΔE = -19 ± 2 kJ/mol
- CC(Cl)C=[Si]1CC1: activation energy 282 ± 9 kJ/mol   ΔE = 75 ± 2 kJ/mol

---

Reactions of C=CC#C/C=C(\O)OC
- C=CC=C=CC(=O)OC: activation energy 135 ± 2 kJ/mol   ΔE = -84 ± 2 kJ/mol
- C=CC#CC=C=O.CO: activation energy 200 ± 2 kJ/mol   ΔE = 85 ± 2 kJ/mol
- COC1(O)C=C=C=CC1: activation energy 392 ± 8 kJ/mol   ΔE = 173 ± 2 kJ/mol